Reactions found by calculation (electronic energies, gas phase; products apart)

N/N=c1\cc[nH][s:3][c:2]1=[NH:1]>>N/N=C(\C=C/N[SH:3])[C:2]#[N:1]
broken N1-H4, C2-S3; formed S3-H4
barrier 49.4 ± 0.7 kcal/mol; ΔE 3.0 ± 0.6 kcal/mol

N=c1s[nH][cH:1]c/c1=N\[NH2:2]>>N=C1SN[CH2:1]C=C1N=[NH:2]
broken N2-H3; formed C1-H3
barrier 75.6 ± 0.7 kcal/mol; ΔE 11.8 ± 0.6 kcal/mol

CNC(=C=[C:2](F)[O:3]C)[OH:1]>>CNC(C#[C:2]F)=[O:1].C[OH:3]
broken O1-H4, C2-O3; formed O3-H4
barrier 29.0 ± 0.7 kcal/mol; ΔE 19.8 ± 0.7 kcal/mol

CNC([OH:1])=[C:2]=C(F)OC>>CNC(=[O:1])/[CH:2]=C(/F)OC
broken O1-H3; formed C2-H3
barrier 31.3 ± 0.6 kcal/mol; ΔE -34.1 ± 0.6 kcal/mol

COC(F)=C=[C:2]([NH:1]C)[OH:3]>>COC(F)=C=[C:2]=[O:3].C[NH2:1]
broken N1-C2, O3-H4; formed N1-H4
barrier 39.5 ± 0.6 kcal/mol; ΔE 10.5 ± 0.7 kcal/mol

CN[C:1](O)=C=[C:2](F)[O:3][CH3:4]>>CN[CH:1](O)C#[C:2]F.[O:3]=[CH2:4]
broken C2-O3, C4-H5; formed C1-H5
barrier 70.8 ± 0.6 kcal/mol; ΔE 43.0 ± 0.7 kcal/mol

C/C=C\[C:2](=C=[CH2:1])[CH2:3][NH2:4]>>C/C=C\[C:2]#C[CH3:1].[CH2:3]=[NH:4]
broken C2-C3, N4-H5; formed C1-H5
barrier 47.7 ± 0.6 kcal/mol; ΔE 18.0 ± 0.6 kcal/mol

C/[CH:2]=C\C(=C=[CH2:1])CN>>C[CH2:2]/C=C(\C#[CH:1])CN
broken C1-H3; formed C2-H3
barrier 50.9 ± 0.6 kcal/mol; ΔE -1.1 ± 0.6 kcal/mol

C/C=C\C(=C=[CH2:1])[CH2:2][NH2:3]>>C/C=C\C(C#[CH:1])=[CH2:2].[NH3:3]
broken C1-H4, C2-N3; formed N3-H4
barrier 54.4 ± 0.6 kcal/mol; ΔE 14.8 ± 0.6 kcal/mol

C=[C:1]=C(/C=[CH:2]\C)[CH2:3]N>>C=[C:1]1/C(=C/[CH2:2]C)[CH:3]1N
broken C3-H4; formed C1-C3, C2-H4
barrier 67.7 ± 2.1 kcal/mol; ΔE 14.8 ± 0.6 kcal/mol

C[C:1]1(C)[C@H:2]2[S:3][C@@:4]12F>>C[C:1](C)=[CH:2][C:4](F)=[S:3]
broken C1-C4, C2-S3
barrier 25.7 ± 0.5 kcal/mol; ΔE -39.6 ± 0.5 kcal/mol

C[C:1]1(C)[C@H:2]2[S:3][C@@:4]12F>>C[C:1](C)=[C:4](F)[CH:2]=[S:3]
broken C1-C2, S3-C4
barrier 31.0 ± 0.5 kcal/mol; ΔE -33.1 ± 0.5 kcal/mol

C[C:1]1(C)[C@H:2]2S[C@@:3]12[F:4]>>C[C:1](C)([C:3]1=[CH:2]S1)[F:4]
broken C1-C2, C3-F4; formed C1-F4
barrier 55.2 ± 2.1 kcal/mol; ΔE -3.0 ± 0.5 kcal/mol

C[C:1]1([CH3:2])[C@@]2(F)[C@@H:3]1[S:4]2>>C[C@:1]12[C@](F)([C@@H:3]1[CH3:2])[S:4]2
broken C1-C2, C3-S4; formed C1-S4, C2-C3
barrier 62.2 ± 0.6 kcal/mol; ΔE -1.6 ± 0.5 kcal/mol

C[C:1]1([CH3:2])[C@H]2[S:3][C@:4]21F>>C[C@@:1]12[C@H]([S:3]1)[C@@:4]2(F)[CH3:2]
broken C1-C2, S3-C4; formed C1-S3, C2-C4
barrier 69.2 ± 0.5 kcal/mol; ΔE -9.9 ± 0.5 kcal/mol